Lowest calculated barriers found (gas phase, no zero-point energy; reactants and products apart; closed-shell steps only)

**C[C@]1(N)CO[C@]1(N)O**

| product | barrier (kcal/mol) | reaction energy (kcal/mol) |
|---|---|---|
| CC(N)(CO)C(N)=O | 22.8 ± 0.6 | -27.4 ± 0.6 |
| CC1(N)COC1=O.N | 36.9 ± 0.6 | -0.9 ± 0.6 |
| C=C(C)N.NC(=O)O | 55.2 ± 0.6 | -19.6 ± 0.6 |

* * *

**C#CN([O-])S[NH+]=O.CC(O)(Br)CO**

| product | barrier (kcal/mol) | reaction energy (kcal/mol) |
|---|---|---|
| C=C(OCC(C)(O)Br)N([O-])S[NH+]=O | 45.9 ± 1.0 | -39.7 ± 0.9 |

* * *

**CONC1(C)OC[S+]2C[B-]21C**

| product | barrier (kcal/mol) | reaction energy (kcal/mol) |
|---|---|---|
| COB(C)CSCOC(C)=N | 41.3 ± 0.9 | -63.8 ± 0.8 |
| C.CO/N=C1\OC[S+]2C[B-]12C | 98.5 ± 0.8 | 7.5 ± 0.8 |

* * *

**C=CC(C)(O)C/C(Br)=C/O**

| product | barrier (kcal/mol) | reaction energy (kcal/mol) |
|---|---|---|
| C=C(Br)C(O)C/C=C(/C)O | 43.0 ± 0.7 | -2.6 ± 0.7 |
| C=C[C@]1(C)C[C@H](Br)[C@@H](O)O1 | 69.4 ± 0.7 | -13.4 ± 0.7 |
| C[C@]1(O)C=C(Br)[C@H](O)CC1 | 72.6 ± 0.7 | -19.7 ± 0.7 |
| C=CC(=C)C/C(Br)=C/O.O | 74.7 ± 0.7 | 11.4 ± 0.7 |
| C=C(Br)CO.C=C=C(C)O | 75.5 ± 0.7 | 41.4 ± 0.7 |
| C/C(Br)=C/O.C=CC(C)=O | 84.8 ± 0.7 | 7.8 ± 0.7 |
| C[C@]1(O)C[C@@]2(Br)[C@H](O)C[C@H]21 | 86.4 ± 0.7 | 5.1 ± 0.7 |

* * *

**CC=C=C=CC**

| product | barrier (kcal/mol) | reaction energy (kcal/mol) |
|---|---|---|
| C=CC#CCC | 64.3 ± 0.2 | -7.9 ± 0.3 |
| CC#CC#CC.[H][H] | 82.7 ± 0.2 | 32.4 ± 0.2 |
| C#C/C(C)=C/C | 86.6 ± 2.0 | -7.8 ± 0.3 |

* * *

**C/N=C1/N=CC=CC1=N**

| product | barrier (kcal/mol) | reaction energy (kcal/mol) |
|---|---|---|
| C=Nc1ncccc1N | 28.1 ± 0.6 | -31.2 ± 0.7 |
| C/N=C1/N=CC=C=C1N | 67.7 ± 0.7 | 40.4 ± 0.6 |
| C=N[C@]12N=CC[C@H]1C2=N | 86.5 ± 0.7 | 27.8 ± 0.6 |
| C/N=C1/N=C=CC=C1N | 133.1 ± 2.1 | 44.3 ± 2.1 |

* * *

**F[B-](F)(F)[O+]1CC1**

| product | barrier (kcal/mol) | reaction energy (kcal/mol) |
|---|---|---|
| FCCOB(F)F | 40.5 ± 0.5 | -10.0 ± 0.5 |
| C/C=[O+]\[B-](F)(F)F | 52.8 ± 0.5 | -23.0 ± 0.5 |
| F.FB(F)C1CO1 | 75.0 ± 0.5 | 44.9 ± 0.5 |
| FCOCB(F)F | 107.0 ± 0.6 | 25.1 ± 0.5 |

* * *

**CCC1(C)CCNCO1**

| product | barrier (kcal/mol) | reaction energy (kcal/mol) |
|---|---|---|
| C=NCCC(C)(O)CC | 62.0 ± 0.6 | 8.7 ± 0.6 |
| C=C(CC)CCNCO | 70.2 ± 0.6 | 14.7 ± 0.7 |
| CC/C(C)=C/CNCO | 82.9 ± 0.6 | 15.7 ± 0.6 |
| C=NCOC(C)(C)CC | 111.9 ± 0.6 | 18.1 ± 0.6 |
| C=C(CC)OCNCC | 119.4 ± 0.7 | 20.4 ± 0.6 |